Lowest calculated barriers found (gas phase, electronic energies; products apart; machine-learned potential, ±3 kJ/mol)

Start: CC/N=C(\C)C(C)(N)O

| product | reaction energy (kJ/mol) | barrier (kJ/mol) |
|---|---|---|
| CC/N=C(\C)C(C)=O.N | 42 | 164 |
| CCN[C@]1(C)N[C@@]1(C)O | 88 | 227 |
| CC/N=C(\C)C(C)=N.O | 55 | 240 |
| C.C=NC(=C)C(C)(N)O | 114 | 352 |